Calculated reactions, lowest barriers found (electronic energies, gas phase; products apart; closed-shell steps only)

{
 "reactant": "C=C(/N=C/NO)NN",
 "reactions_kcal_mol": [
  {
   "product": "N=C/N=C(\\CO)NN",
   "barrier": 52,
   "reaction_energy": -41,
   "error": 2,
   "type": "[1,5] shift of a group"
  },
  {
   "product": "CC(=N/N)/N=C/NO",
   "barrier": 60,
   "reaction_energy": -12,
   "error": 1,
   "type": "[1,3] hydrogen shift"
  },
  {
   "product": "C[C-](/N=C/NO)[NH+]=N",
   "barrier": 70,
   "reaction_energy": 9,
   "error": 1,
   "type": "[1,4] hydrogen shift"
  }
 ]
}

{
 "reactant": "CCCC(=N)N1C=C1O",
 "reactions_kcal_mol": [
  {
   "product": "CCC/C(N)=N\\C=C=O",
   "barrier": 6,
   "reaction_energy": -57,
   "error": 1
  }
 ]
}

{
 "reactant": "CCC/C(=N/S)OC(=O)C#N",
 "reactions_kcal_mol": [
  {
   "product": "CCCC1=NSC(O)(C#N)O1",
   "barrier": 36,
   "reaction_energy": -7,
   "error": 1
  },
  {
   "product": "CCC/C(=[NH+]/[S-])OC(=O)C#N",
   "barrier": 51,
   "reaction_energy": 11,
   "error": 1,
   "type": "[1,2] hydrogen shift"
  },
  {
   "product": "CC/C=C(/NS)OC(=O)C#N",
   "barrier": 70,
   "reaction_energy": 11,
   "error": 1,
   "type": "[1,3] hydrogen shift"
  },
  {
   "product": "CCCC(N=S)OC(=O)C#N",
   "barrier": 83,
   "reaction_energy": 18,
   "error": 2,
   "type": "[1,3] hydrogen shift"
  },
  {
   "product": "CC(C/C(O)=N/S)C(=O)C#N",
   "barrier": 88,
   "reaction_energy": -5,
   "error": 1
  },
  {
   "product": "CC/C=C1/OC(=O)C(=N)N1S",
   "barrier": 89,
   "reaction_energy": -4,
   "error": 1
  }
 ]
}

{
 "reactant": "COCC[CH+]c1ccncc1",
 "reactions_kcal_mol": [
  {
   "product": "C=[O+]CCCc1ccncc1",
   "barrier": 6,
   "reaction_energy": -11,
   "error": 1,
   "type": "[1,5] hydrogen shift"
  },
  {
   "product": "C/[O+]=C/CCc1ccncc1",
   "barrier": 14,
   "reaction_energy": -19,
   "error": 1,
   "type": "[1,3] hydrogen shift"
  }
 ]
}

{
 "reactant": "C=CC(P)P(C)C",
 "reactions_kcal_mol": [
  {
   "product": "C/C=C/P.C=PC",
   "barrier": 45,
   "reaction_energy": 30,
   "error": 1
  },
  {
   "product": "CP(C)/C=C\\CP",
   "barrier": 51,
   "reaction_energy": -1,
   "error": 1,
   "type": "[1,3] shift of a group"
  },
  {
   "product": "C[C@H]1P[C@H]1P(C)C",
   "barrier": 59,
   "reaction_energy": -6,
   "error": 2
  },
  {
   "product": "C=C.CP(C)C=P",
   "barrier": 96,
   "reaction_energy": 25,
   "error": 2,
   "type": "loss of ethylene"
  }
 ]
}

{
 "reactant": "CCOC(C(=N)NS)C(C)C",
 "reactions_kcal_mol": [
  {
   "product": "CC(C)=CC(=N)NS.CCO",
   "barrier": 79,
   "reaction_energy": 17,
   "error": 1,
   "type": "loss of ethanol"
  }
 ]
}